Addition, calculated barrier and reaction energy (gas phase, no zero-point energy; relative to separate molecules; closed-shell steps only; from a machine-learned potential)

barrier, reaction energy in kcal/mol
Br.CC(Br)c1ccccc1 | C[C@@H](Br)C1=C[C@H](Br)CC=C1 | 41.0 ± 0.8 | 11.1 ± 0.8
C=COC.CC(Br)CO | CO[C@@H](C)OC[C@H](C)Br | 45.1 ± 0.6 | -19.8 ± 0.6
C=C1NC1CO.C[SiH2]C(=S)Cl | C/[SiH]=C(\Cl)S[C@@]1(C)N[C@@H]1CO | 27.5 ± 0.8 | -14.2 ± 0.8
BrCCc1cccs1.C#N | N=CC1C=CS/C1=C/CBr | 46.1 ± 0.7 | 8.7 ± 0.7
C=CO.FC(F)(F)c1ccc(CCBr)cc1 | O/C=C/[C@]1(C(F)(F)F)C=C[C@@H](CCBr)C=C1 | 59.8 ± 1.1 | 12.8 ± 1.1
BO.O=CCCBr | OBOCCCBr | 12.8 ± 0.5 | -54.6 ± 0.5
CC(Br)c1ccco1.Cl | C[C@@H](Br)[C@@]1(Cl)CC=CO1 | 30.6 ± 0.6 | -1.9 ± 0.6
BC.COc1ccc(CCBr)cc1 | CBC1CC(OC)=CC=C1CCBr | 19.9 ± 0.9 | -3.9 ± 0.9
C=CO.CC(Br)c1ccco1 | C[C@@H](Br)[C@@]1(CC=O)CC=CO1 | 34.5 ± 0.8 | -14.9 ± 0.8
CC(=O)CCBr.S | CC(O)(S)CCBr | 39.4 ± 0.5 | -7.8 ± 0.5
Br.CC(Br)c1ccc(N)cc1 | C[C@@H](Br)[C@@H]1C=CC(N)=C[C@H]1Br | 27.2 ± 0.9 | 12.2 ± 0.8
C=C/C=C/OC.CC(Br)CCl | CO/C=C/CCC(C)(Br)CCl | 83.3 ± 0.8 | -21.5 ± 0.8
CCBr.[N-]=[N+]=N | [N-]=[N+](N)CCBr | 77.4 ± 0.5 | 20.1 ± 0.4
BrCCc1cccs1.C=CO | CC(O)c1ccsc1CCBr | 80.5 ± 0.8 | -25.1 ± 0.8
C=CC=C.CC(Br)B(O)O | C=C[C@@H](C)[C@](C)(Br)B(O)O | 78.1 ± 0.7 | -20.6 ± 0.7